[1,3] hydrogen shift: 14 computed examples (gas phase, electronic energies; closed-shell steps only; from a machine-learned potential)

(reaction energy, barrier; kJ/mol)
- C/C=C(\C)N(C)N(C)CS → C/C=C(\C)N(C)[NH+](C)C[S-]: 96 ± 3, 141 ± 3
- CN/C(S)=C\C(N)=C=O → CNC(=S)CC(N)=C=O: -82 ± 3, 159 ± 3
- NC(=S)SCCl → N=C(S)SCCl: 50 ± 2, 169 ± 2
- C=C(C)C(C)C(=O)N=O → C=C(C)/C(C)=C(\[O-])[NH+]=O: 49 ± 9, 178 ± 9
- C/N=C(/N)N(O)PN → CNC(=N)N(O)PN: -14 ± 2, 187 ± 2
- CC1C/C(=C(/O)Cl)B1O → C[C@H]1C[C@@H](C(=O)Cl)B1O: -76 ± 3, 201 ± 3
- C[C@H](N)/C(=C/O)[C@@H](Cl)CCl → C[C@H](N)[C@@H](C=O)[C@@H](Cl)CCl: -31 ± 3, 259 ± 3
- CP(C)(=O)[C@H]1CCC[C@@H]1CO → CP(C)(O)=C1CCCC1CO: 171 ± 3, 264 ± 3
- CCC/C(=C(/C)N)C(Cl)CC → CCC[C@H](C(C)=N)[C@@H](Cl)CC: -8 ± 3, 266 ± 3
- CC(=O)CSC(CO)CO → C/C(O)=C\SC(CO)CO: 41 ± 3, 273 ± 3
- C#COC/C=N/C=S → C#CO/C=C/NC=S: -31 ± 2, 278 ± 2
- COP(=O)(OC)C1CCCC1 → COP(O)(OC)=C1CCCC1: 195 ± 3, 283 ± 3
- CCCC(=O)/C=C(\[O-])CC1CC1 → CCCC(=O)C/C([O-])=C/C1CC1: 67 ± 2, 284 ± 2
- C[C@H]1C[C@@](C)(O)C=C1N → C[C@H]1C[C@@](C)(O)CC1=N: -4 ± 3, 305 ± 3